[R]C(C)=O with cyclopentadiene (addition): computed barriers against R (gas phase, electronic energies; relative to separate molecules; lowest routes found; from a machine-learned potential, ±0.5 kcal/mol)

R = ethyl: C1=CCC=C1.CCC(C)=O → C=C(CC)OC1CC=CC1

barrier, kcal/mol
C1=CCC=C1.COC(=O)C(C)=O → C=C(OC1CC=CC1)C(=O)OC: 40
C1=CCC=C1.CC=O → C=COC1CC=CC1: 42
C1=CCC=C1.CC(=O)CO → C=C(CO)OC1CC=CC1: 44
C1=CCC=C1.CCC(C)=O → C=C(CC)OC1CC=CC1: 44
C1=CCC=C1.COC(C)=O → C=C(OC)OC1CC=CC1: 52